Loss of water: 10 computed examples (gas phase, no zero-point energy; products apart; closed-shell steps only; machine-learned potential, ±0.5 kcal/mol)

barrier, reaction energy in kcal/mol
N[C@@H]1NCC[C@H]1O>>NC1=CCCN1.O  75  6
O=C(O)C/C=C/CCO>>C=C/C=C/CC(=O)O.O  69  9
C[SiH2]C(C)/C(=C/S)NO>>C[SiH2]C(C)C(=N)C=S.O  28  -25
OC/C=C\C1CCC1>>C=C=CC1CCC1.O  80  20
CO/C=C(/O)NCN>>COC=C=NCN.O  67  27
CC(O)CP(C)S>>C=CCP(C)S.O  70  14
CCCC(C)(O)C1CC1>>CC/C=C(/C)C1CC1.O  70  15
OCCC(CS)O[SiH3]>>C=CC(CS)O[SiH3].O  70  13
OCSSN[C@@H](Cl)[C@@](O)(S)Cl>>O.OCSSNC(Cl)C(=S)Cl  49  15
C#CC(C)(C/C=N/O)SC>>C#CC(C)(CC#N)SC.O  61  -31